Loss of water: 6 computed examples (gas phase, electronic energies; products apart; closed-shell steps only; machine-learned potential, ±3 kJ/mol)

(barrier, reaction energy; kJ/mol)
- CN/C=C(/C)NO → C/N=C/C(C)=N.O: 72, -142
- C/C(S)=C/C(O)C#CCl → CC(=S)/C=C\C#CCl.O: 135, 13
- CC(O)NN1C(=O)C=C1O → C/C=N/N1C(=O)C=C1O.O: 249, 42
- CO[C@H]1N[C@@H]1CCO → C=C[C@H]1N[C@@H]1OC.O: 303, 58
- C[C@H]1C[C@H](O)CCP1 → CC1CC=CCP1.O: 304, 57
- C=C(O)C1C=C(N)C1(C)C → C=C=C1C=C(N)C1(C)C.O: 367, 119